Easiest reactions found, calculated (electronic energies, gas phase; products apart; closed-shell steps only; machine-learned potential)

**O[C@@H]1[SiH2][C@H]1S**
  O=CC1[SiH-][SH+]1.[H][H]   activation energy 37.1 ± 0.4 kcal/mol, ΔE = 16.6 ± 0.3 kcal/mol
  OC[SiH2]C=S   activation energy 37.5 ± 2.0 kcal/mol, ΔE = -12.3 ± 0.4 kcal/mol
  O.SC1=C[SiH2]1   activation energy 65.4 ± 0.4 kcal/mol, ΔE = 6.0 ± 0.3 kcal/mol

---

**CCC(C)/N=C(/C)CO**
  CC[C@@H](C)N[C@]1(C)CO1   activation energy 68.3 ± 0.6 kcal/mol, ΔE = 11.1 ± 0.6 kcal/mol
  C=C(C)/N=C(/C)CC.O   activation energy 89.6 ± 0.6 kcal/mol, ΔE = 5.6 ± 0.6 kcal/mol
  C/C=N/C(C)CC.C=O   activation energy 92.5 ± 0.6 kcal/mol, ΔE = 17.4 ± 0.6 kcal/mol